Loss of methane, calculated barrier and reaction energy (gas phase, no zero-point energy; products apart; closed-shell steps only; machine-learned potential)

(barrier, reaction energy; kJ/mol)
C[SiH2]CC(C)C(O)O>>C.C[C@@H]1C[SiH2]O[C@@H]1O  230 ± 2  -73 ± 2
C/C=C1\OCP1C>>C.C=CC1=PCO1  309 ± 9  74 ± 2
CC(=O)[C@@]1(N)C[C@H]1CO>>C.N[C@]12C[C@H]1COC2=O  309 ± 3  -29 ± 3
CC(N)(Cl)[Si](C)(C)O>>C.CC(=[NH2+])[Si](C)([O-])Cl  311 ± 2  36 ± 2
BC(=C=N)C(C)(N)CC>>B/C(C#N)=C(/N)CC.C  323 ± 3  -69 ± 3
CN/C(=C/C(C)(C)O)CS>>C.CNC(=C\S)/C=C(\C)O  337 ± 3  64 ± 3
CC(=S)/C(P)=C(\C)O>>C.C=C(O)C(P)=C=S  348 ± 2  105 ± 2
CC/C=C(\C)[C@@](O)(F)[C@H](C)F>>C.C=CC(=C)[C@@](O)(F)[C@H](C)F  350 ± 9  92 ± 3
CC1C=C(ON)COC1>>C.NOC1=COCC=C1  354 ± 3  90 ± 3
C[C@@H]1C2=NCC[C@@]2(C)[C@@H]1C>>C.C[C@@H]1C2=C(CC=N2)[C@@H]1C  357 ± 3  112 ± 3
CCCOC(=N)CC(C)=O>>C.CCCOC(=N)C=C=O  381 ± 3  93 ± 3
C=C/C(C)=C(\F)C(=C)C>>C.C=C=C(F)C(=C)C=C  404 ± 3  169 ± 3
COC(C)(C)C(C[SiH3])C(C)=N>>C.COC(C)(C)C(C#N)C[SiH3]  424 ± 3  11 ± 3